Isomers by computed energy, kcal/mol (electronic energies, gas phase; best shapes found; machine-learned potential, ±0.7 kcal/mol)

isomer,energy
[BH3-]/[N+](=C(/C)O)S(C)=O,0.0
[BH3-]N(C(C)=O)[S+](C)O,4.5
[BH3-][NH+](C(C)=O)S(C)=O,8.4

isomer,energy
CCOC/C(C)=C/CN,0.0
CCOC[C@H](C)[C@H]1CN1,10.5
CCOCC1(C)[CH-]C[NH2+]1,70.0
CCOC/C(C)=[C-]/C[NH3+],72.2

isomer,energy
CO[C@H]1N[C@H](N)CC1=S,0.0
COC(N)C(=S)CC=N,11.2
CO[C@H]1N2[C@H](N)C[C@@]12S,35.1

isomer,energy
O=CCN1CC(O)CC1=O,0.0
CN(CC=O)C(=O)CC=O,12.1
CN(CC=O)C(=O)/C=C/O,17.3
CN1CC(O)O/C1=C\C=O,17.7
CN(/C=C/O)C(=O)CC=O,20.9
CN(CC=O)/C(O)=C\C=O,29.1
C[N+](/C=C\[O-])=C(/O)CC=O,45.4

isomer,energy
C=NC(C(=N)CO)C(C)C,0.0
CC(C)C1C(=N)CON1C,26.5
CC(C)CN(C)OCC#N,28.9
CC(C)C1C([NH-])=CO[NH+]1C,77.3

isomer,energy
CC(C)C1=CCCS1(=O)=O,0.0
C[C@H]1C[C@@]12CCCS2(=O)=O,8.4
CC(C)C1=S(=O)(O)CC=C1,46.6

isomer,energy
COCC1=CCCS1(=O)=O,0.0
C/C=C\C(COC)=S(=O)=O,32.1
O=S1(O)=C2COCC2CC1,32.4
COCC1=CCC=S1(=O)O,45.0

isomer,energy
CC(=O)N(C)CS(C)(=O)=O,0.0
C=S1(=O)CN(C)C(C)(O)O1,57.8
CN1CS2(C)(=O)OCC1O2,72.7

isomer,energy
CN(CC(F)F)C(=O)CF,0.0
CN(C(=O)CF)C(F)CF,7.6
CO/C(CF)=N/CC(F)F,17.4
C/N=C(\CF)OCC(F)F,19.5
CN(CC(F)F)/C(O)=C\F,28.2
C[NH+](CC(F)F)/C([O-])=C/F,45.5

isomer,energy
C=CNC(=O)/C(C)=C/C,0.0
C=CNC(=O)/C(C)=C\C,1.1
CC(=C=O)C(C)CC=N,18.9